Loss of hydrogen: 6 computed examples (electronic energies, gas phase; products apart; closed-shell steps only; from a machine-learned potential, ±0.017 eV)

(barrier, reaction energy; eV)
- C/N=C\C(C)C → C=NC=C(C)C.[H][H]: 2.94, 1.26
- C=NCC(C)(C)C → CC1(C)CC=NC1.[H][H]: 4.86, 0.63
- C/N=C/N → CN=C=N.[H][H]: 4.17, 1.42
- O/C=N/CCO → O=CC/N=C/O.[H][H]: 4.02, 1.19
- N/C=N\CCl → N=C/N=C\Cl.[H][H]: 3.00, 1.63
- C/C=N\C → C=CN=C.[H][H]: 2.86, 1.51